Loss of formaldehyde, calculated barrier and reaction energy (gas phase, electronic energies; products apart, ions in contact; closed-shell steps only; from a machine-learned potential)

(barrier, reaction energy; kcal/mol)
- OCC(CO)c1cccs1 → C=O.OC/C=C1\CC=CS1: 55.3 ± 0.7, 40.7 ± 0.7
- COCC(CO)CO → C=O.CC(CO)CO: 91.4 ± 2.0, 8.9 ± 0.3
- COCSP → C=O.CSP: 77.6 ± 0.3, 9.9 ± 0.4
- C/N=C\C(=[NH2+])OCOC → C/N=C\C(=[NH2+])OC.C=O: 67.0 ± 0.7, 8.2 ± 0.6
- OCC(CO)c1ccc(F)cc1 → C=O.OCCc1ccc(F)cc1: 94.9 ± 0.8, 19.4 ± 0.8
- COC(N=C=S)=C(C)C → C=O.CC(C)=C=NC=S: 64.7 ± 0.6, 43.1 ± 0.6
- OCC(CO)c1ccncc1 → C=O.OC/C=C1\C=CN=CC1: 63.5 ± 0.8, 51.1 ± 0.8
- CC(=O)C(CO)CO → C/C(O)=C\CO.C=O: 44.4 ± 0.3, 34.8 ± 0.3
- O=CC(CO)CO → C=O.O=CCCO: 93.3 ± 0.3, 18.2 ± 0.3
- C#CCO[C@@H](C)[C@@H](C)CO → C#CCOC(C)CC.C=O: 94.9 ± 0.4, 20.8 ± 0.4